Computed reactions, easiest found (gas phase, electronic energies; relative to separate molecules; products apart, ions in contact; machine-learned potential)

product, barrier, reaction energy (kJ/mol)

Start: C=C(SC)C(C)(S)OC
C=C(SC)C(C)=S.CO	157 ± 3	53 ± 3  (loss of methanol)
C=O.CS/C(C)=C(/C)S	202 ± 3	35 ± 3  (loss of formaldehyde)
CO[C@]1(C)SC[C@H]1SC	270 ± 9	-25 ± 3
C=C(S)C(=C)SC.CO	277 ± 3	64 ± 3  (loss of methanol)
C=CSC.COC(C)=S	307 ± 3	21 ± 3

Start: Cc1ccc(O)o1.SC1=CCSC1
CC1=CC[C@](O)([C@@H]2CSCC2=S)O1	83 ± 4	-80 ± 4  (addition)
C[C@H]1OC(O)=C[C@@H]1[C@H]1CSCC1=S	87 ± 4	-54 ± 4  (addition)
C[C@]1([C@H]2CSCC2=S)CC=C(O)O1	92 ± 4	-50 ± 4  (addition)
Cc1ccc([O-])o1.[SH+]=C1CCSC1	162 ± 9	113 ± 9  (hydrogen transfer between molecules)

Start: C/C=C(\C#CO)CN
C=CC(=C=CO)CN	183 ± 2	-21 ± 2  ([1,5] hydrogen shift)
C=N.CC=C=C=CO	227 ± 2	101 ± 3
CCC1(C#CO)CN1	322 ± 2	54 ± 2

Start: CCC[C@H](C)[C@@H](C=S)CC
C/C=C\CC.CC/C=C\S	229 ± 3	97 ± 3
C=S.CC/C=C(/C)CCC	237 ± 3	109 ± 3
CC.CCCC(C)C=C=S	320 ± 9	89 ± 3  (loss of ethane)
CCCC(C)/C(=C/S)CC	338 ± 3	-5 ± 3
C=C.CCC(C=S)C(C)C	399 ± 9	103 ± 3  (loss of ethylene)
CCC[C@H](C)C[C@H](C)C=S	464 ± 9	-6 ± 3
C=CC(C=S)CC.CCC	492 ± 3	97 ± 3

Start: C=C(O)/C(F)=C(\C)CS
C=C(CS)/C(F)=C(\C)O	171 ± 3	2 ± 3  ([1,5] hydrogen shift)
CC1(CS)CC(O)=C1F	189 ± 3	32 ± 3  (ring closure (ring of 4))
C/C(O)=C(/F)C1(C)CS1	209 ± 3	-16 ± 3
C=C(C)/C(F)=C(/O)CS	261 ± 9	-2 ± 3  ([1,5] shift of a group)
C#C/C(F)=C(\C)CS.O	361 ± 3	120 ± 3  (loss of water)

Start: CCC1CCC(C)=C=N1
C=C.CC#C/N=C/CC	199 ± 3	102 ± 3  (retro-[4+2] cycloaddition)